Easiest reactions found, calculated (gas phase, electronic energies; reactants and products apart)

Reactant: FC1(F)CC1Br
Product: C=CC(F)(F)Br
Barrier: 193 ± 2 kJ/mol
Reaction energy: -56 ± 2 kJ/mol

Reactant: FC1(F)CC1Br
Product: FC/C(F)=C/Br
Barrier: 276 ± 9 kJ/mol
Reaction energy: -22 ± 2 kJ/mol

Reactant: FC1(F)CC1Br
Product: Br.FC1(F)C=C1
Barrier: 324 ± 2 kJ/mol
Reaction energy: 134 ± 2 kJ/mol

Reactant: FC1(F)CC1Br
Product: C=C(Br)C(F)F
Barrier: 326 ± 2 kJ/mol
Reaction energy: -55 ± 2 kJ/mol

Reactant: FC1(F)CC1Br
Product: F.FC1=CC1Br
Barrier: 344 ± 2 kJ/mol
Reaction energy: 160 ± 2 kJ/mol

Reactant: FC1(F)CC1Br
Product: F.FC1=C(Br)C1
Barrier: 359 ± 2 kJ/mol
Reaction energy: 186 ± 2 kJ/mol

Reactant: FC1(F)CC1Br
Product: F[C@H]1C[C@]1(F)Br
Barrier: 383 ± 2 kJ/mol
Reaction energy: 32 ± 2 kJ/mol

Reactant: C=C(CC)N=O.OB1C=CCO1
Product: CCC1=NO[C@H]2COB(O)[C@H]2C1
Barrier: 63 ± 4 kJ/mol
Reaction energy: -178 ± 4 kJ/mol

Reactant: C=C(CC)N=O.OB1C=CCO1
Product: C=C(N=O)[C@H](C)[C@@H]1COB(O)C1
Barrier: 324 ± 4 kJ/mol
Reaction energy: -71 ± 4 kJ/mol